Computed reactant, transition state and product (gas phase, no zero-point energy; ±0.4 kcal/mol)

N.N#C/[C-]=C\F → N#CC(N)[CH-]F (addition)

Start (Å)
C -1.83 0.50 -0.52
C -0.74 0.29 0.19
C -0.29 1.26 1.11
N 0.19 1.97 1.91
F -2.66 1.64 -0.45
H -2.27 -0.16 -1.25
H 0.90 -1.21 -0.15
N 1.80 -1.69 -0.32
H 2.14 -1.30 -1.19
H 2.42 -1.32 0.39

Saddle point (Å), 35.5 kcal/mol above the start
C -0.83 0.62 -1.12
C 0.29 0.53 -0.32
C 0.28 1.10 0.99
N 0.29 1.60 2.04
F -2.08 0.64 -0.54
H -0.86 0.25 -2.13
H 0.76 -1.36 1.48
N 0.95 -1.39 0.47
H 1.23 0.53 -0.83
H 0.12 -1.86 0.10

Product (Å), 21.8 kcal/mol from the start
C -0.61 0.68 -1.19
C 0.43 0.29 -0.16
C 0.31 1.13 1.06
N 0.28 1.73 2.04
F -1.87 0.13 -0.63
H -0.42 0.00 -2.04
H 0.79 -1.28 1.16
N 0.42 -1.15 0.23
H 1.39 0.52 -0.61
H -0.56 -1.40 0.27

Bond lengths, start to saddle to product (Å; atoms in order): N8-H9 1.01, 2.34, 2.11; C2-N8 3.26, 2.18, 1.49; C2-H9 3.56, 1.08, 1.09